CC(=C=O)C1CO1 with 6 partners: lowest calculated barriers found (gas phase, electronic energies; relative to separate molecules; from a machine-learned potential, ±0.6 kcal/mol)

barrier and reaction energy in kcal/mol
hydroxyborane → CC(=C=O)C1CO[BH2-][OH+]1   7   -21
ethanol → CCO/C(O)=C(\C)C1CO1   28   -20
N,N-dimethylvinylamine → C/C(C(=O)C(C)N(C)C)=C1\CO1   49   -22
phenol → C[C@@H](C(=O)Oc1ccccc1)[C@H]1CO1   36   -35
methylamine → CNC(=O)[C@@H](C)[C@H]1CO1   35   -45
phosphine → C[C@@](P)(C=O)[C@H]1CO1   40   -24